Isomers by computed energy, kcal/mol (gas phase, no zero-point energy; best shapes found)

COC[N+]#CCc1ccccc1 < C[O+]1CN=CC1c1ccccc1 < COC[N+]1=C2C[C@@]23C=C[C@@H]1C=C3
0.0, 7.0 ± 0.8, 66.0 ± 0.9

CC(C)(C#N)SC=O < CC(C)(C#N)OC=S < CC(C)=C=NSC=O
0.0, 11.2 ± 0.6, 31.8 ± 0.6

O=C1CC(Cl)CO1 < O=C1OCCC1Cl < O=CCC(Cl)C=O < O[C@H]1OC=C[C@H]1Cl < OC1CC(Cl)=CO1 < O=CC/C(Cl)=C\O < O=CC(Cl)/C=C/O
0.0, 2.3 ± 0.5, 21.6 ± 0.5, 21.8 ± 0.5, 24.4 ± 0.5, 28.2 ± 0.5, 30.2 ± 0.5

C[C@H]1C=CO[C@H]1O < C=C1CCOC1O < C/C(=C\O)CC=O < C/C(=C/C=O)CO < C=C1C[C@H](O)[C@@H]1O
0.0, 3.6 ± 0.3, 4.4 ± 0.3, 4.6 ± 0.3, 21.5 ± 0.3

CC(=O)CC(Cl)CS(C)(=O)=O < C/C(O)=C\C(Cl)CS(C)(=O)=O < CC(=O)CC(Cl)C=S(C)(=O)O < C=S(=O)(O)CC(Cl)CC(C)=O < C=S(C)(=O)OC(Cl)CC(C)=O
0.0, 10.8 ± 0.8, 43.7 ± 0.8, 47.6 ± 0.8, 53.6 ± 0.8

CC(C)(C)[NH+]=C=NCN < CC(C)(C)N=C=NC[NH3+] < CC(C)C[NH+]=C=NCN < CC(C)=[NH+][C]N(C)CN
0.0, 0.1 ± 0.6, 6.0 ± 0.6, 17.9 ± 0.6

NC[Si](=O)NS < NCN(S)[SiH]=O < NC/[Si](O)=N\S < NC[SiH](O)N=S < NC[SiH]([O-])N=[SH+]
0.0, 6.9 ± 0.4, 12.3 ± 0.4, 13.6 ± 2.0, 56.1 ± 0.4

C=CBC(=C)N < CC1C[BH-]1C#[NH+] < C=C(C)[BH2-]C#[NH+] < BC(=N)/C=C\C < CC1BC(=N)C1 < BC(=N)CC=C < B=C(C)CC=N
0.0, 8.4 ± 0.4, 9.8 ± 0.4, 13.1 ± 0.4, 15.7 ± 0.4, 17.3 ± 0.4, 31.1 ± 0.4

CC(Cl)CCl < ClCCCCl < CCC(Cl)Cl
0.0, 1.5 ± 0.3, 3.2 ± 0.3

CC1=CC(Cl)CC(=N)C1 < C=C(C)CC(Cl)CC#N < C[C@H]1CN=C=C[C@H](Cl)C1
0.0, 6.1 ± 0.6, 34.0 ± 0.6